Isomers by computed energy, kJ/mol (gas phase, no zero-point energy; best shapes found; machine-learned potential, ±2 kJ/mol)

| isomer | energy |
|---|---|
| S=C1CCC(Br)=N1 | 0 |
| SC1=NC(Br)=CC1 | 18 |
| SC1=CCC(Br)=N1 | 22 |
| S=C=NC1(Br)CC1 | 65 |
| Br[C@@H]1C[C@@H]2SC2=N1 | 188 |

---

| isomer | energy |
|---|---|
| CS(=O)C(N)(O)CC#N | 0 |
| CS(=O)C([NH3+])([O-])CC#N | 64 |
| [CH2-][S+]1OC(=N)CC1(N)O | 94 |
| [CH2-][S+](O)C(N)(O)CC#N | 114 |